Computed reactions, easiest found (gas phase, no zero-point energy; reactants and products apart; machine-learned potential)

# CS/C=N/CN.FC1=C(Cl)CN1

| product | barrier (kcal/mol) | reaction energy (kcal/mol) |
|---|---|---|
| CS/C=N/C[NH2+]C1(F)NC[C-]1Cl | 28.8 ± 0.8 | 23.7 ± 0.8 |

# CCC(C)(N)SN

| product | barrier (kcal/mol) | reaction energy (kcal/mol) |
|---|---|---|
| CCC(C)=N.NS | 49.4 ± 0.5 | 20.6 ± 0.5 |
| C/C=C(\C)SN.N | 73.3 ± 0.5 | 17.7 ± 0.5 |
| C.CCC(=N)SN | 85.2 ± 2.1 | 10.9 ± 0.5 |
| CC.CC(=N)SN | 100.6 ± 0.5 | 12.8 ± 0.5 |

# CCC1OC1=C=O

| product | barrier (kcal/mol) | reaction energy (kcal/mol) |
|---|---|---|
| CCC=C=O.[C-]#[O+] | 25.1 ± 2.0 | -42.5 ± 0.3 |